Computed reactions, easiest found (electronic energies, gas phase; reactants and products apart; closed-shell steps only)

reactant: CB(C)/C=C/O.SC1=NCNC1
product: CB(C)C[C@@H](O)[C@@H]1N=C(S)CN1
barrier: 70.8 ± 0.8 kcal/mol
reaction energy: -20.7 ± 0.8 kcal/mol

* * *

reactant: N=C=C=C=S.O=C=C=C(O)Br
product: N#CC#CS.O=C=CC(=O)Br
barrier: 4.8 ± 0.8 kcal/mol
reaction energy: -29.0 ± 0.8 kcal/mol

* * *

reactant: C[C@@]12NS[C@@H]1N2.O/C=C1/CO1
product: C[C@@]12NS[C@@H]1N2[C@@]1(CO)CO1
barrier: 52.2 ± 0.9 kcal/mol
reaction energy: -29.9 ± 0.8 kcal/mol

* * *

reactant: C[C@@H](OCO)[C@](P)(C=O)NO
product: CC(OCO)C(=N)C=O.OP
barrier: 43.1 ± 0.8 kcal/mol
reaction energy: -31.4 ± 0.8 kcal/mol

reactant: C[C@@H](OCO)[C@](P)(C=O)NO
product: C=O.C[C@@H](O)[C@](P)(C=O)NO
barrier: 46.9 ± 0.8 kcal/mol
reaction energy: 16.2 ± 0.8 kcal/mol

reactant: C[C@@H](OCO)[C@](P)(C=O)NO
product: C[C@@H](OCO)[C@@](O)(C=O)NP
barrier: 59.3 ± 0.8 kcal/mol
reaction energy: -43.2 ± 0.8 kcal/mol

reactant: C[C@@H](OCO)[C@](P)(C=O)NO
product: C/C(OCO)=C(\P)C=O.NO
barrier: 65.4 ± 2.2 kcal/mol
reaction energy: 14.5 ± 0.8 kcal/mol

reactant: C[C@@H](OCO)[C@](P)(C=O)NO
product: C=CC(P)(C=O)NO.OCO
barrier: 70.3 ± 0.8 kcal/mol
reaction energy: 17.4 ± 0.8 kcal/mol

reactant: C[C@@H](OCO)[C@](P)(C=O)NO
product: C[C@@H](OCO)[C@@]1(NO)COP1
barrier: 82.4 ± 0.8 kcal/mol
reaction energy: -0.2 ± 0.8 kcal/mol

* * *

reactant: CCC/N=N/CC
product: C=C.C=NNCC
barrier: 53.5 ± 0.5 kcal/mol
reaction energy: 29.2 ± 0.5 kcal/mol

reactant: CCC/N=N/CC
product: CC/C=N/NCC
barrier: 65.9 ± 0.5 kcal/mol
reaction energy: 0.1 ± 0.5 kcal/mol

reactant: CCC/N=N/CC
product: C/C=N/NCCC
barrier: 66.3 ± 0.5 kcal/mol
reaction energy: 0.0 ± 0.5 kcal/mol

* * *

reactant: CC1(C)CON1.N#CCP
product: CC1(C)CN=C(CP)ON1
barrier: 65.5 ± 0.7 kcal/mol
reaction energy: -35.7 ± 0.7 kcal/mol

* * *

reactant: C=CO[C@@]1(C)C[C@@H]2O[C@@H]21
product: C=COC1(C)[CH-][O+]=CC1
barrier: 49.1 ± 2.0 kcal/mol
reaction energy: 18.9 ± 0.4 kcal/mol

reactant: C=CO[C@@]1(C)C[C@@H]2O[C@@H]21
product: C=C1C[C@@H]2O[C@H]12.CC=O
barrier: 50.6 ± 0.4 kcal/mol
reaction energy: 11.6 ± 0.4 kcal/mol

reactant: C=CO[C@@]1(C)C[C@@H]2O[C@@H]21
product: C=CO[C@@]1(C)C[C@H]1C=O
barrier: 51.3 ± 0.4 kcal/mol
reaction energy: -22.5 ± 0.4 kcal/mol

reactant: C=CO[C@@]1(C)C[C@@H]2O[C@@H]21
product: CC1=C[C@@H]2O[C@H]12.CC=O
barrier: 53.2 ± 0.4 kcal/mol
reaction energy: 23.7 ± 0.4 kcal/mol

reactant: C=CO[C@@]1(C)C[C@@H]2O[C@@H]21
product: C=CO[C@@]1(C)C=C[C@@H]1O
barrier: 68.0 ± 0.4 kcal/mol
reaction energy: -10.8 ± 0.4 kcal/mol

reactant: C=CO[C@@]1(C)C[C@@H]2O[C@@H]21
product: C=COC(C)(C=C)C=O
barrier: 74.3 ± 0.4 kcal/mol
reaction energy: -23.9 ± 0.4 kcal/mol

reactant: C=CO[C@@]1(C)C[C@@H]2O[C@@H]21
product: C[C@]1(CC=O)C[C@@H]2O[C@@H]21
barrier: 76.2 ± 2.0 kcal/mol
reaction energy: -15.7 ± 0.4 kcal/mol

* * *

reactant: NOC(N)(/C=C\F)C(=O)Cl
product: N=O.NC(/C=C\F)=C(\O)Cl
barrier: 44.2 ± 0.7 kcal/mol
reaction energy: 36.9 ± 0.9 kcal/mol

reactant: NOC(N)(/C=C\F)C(=O)Cl
product: N/C(=C\CF)C(=O)Cl.N=O
barrier: 44.7 ± 0.7 kcal/mol
reaction energy: 20.9 ± 0.7 kcal/mol

reactant: NOC(N)(/C=C\F)C(=O)Cl
product: N=C(/C=C\F)C(=O)Cl.NO
barrier: 60.6 ± 0.7 kcal/mol
reaction energy: 14.4 ± 0.7 kcal/mol